Loss of propene, calculated (gas phase, electronic energies; products apart; closed-shell steps only; machine-learned potential)

(reaction energy, barrier; eV)
C/C(=C/ON)N(C)C(C)C>>C/N=C(\C)CON.C=CC  0.62 ± 0.03  2.26 ± 0.03
C=CCC(C)NCSC>>C=CC.C=CNCSC  0.82 ± 0.03  2.55 ± 0.03
C=CC[C@@]1(C)CC[C@@H]1Cl>>C=CC.CC1=C(Cl)CC1  1.13 ± 0.03  2.63 ± 0.03
CCCC(N)=C=C(C)CC>>C=CC.CCC(C)C#CN  1.34 ± 0.03  2.66 ± 0.03
C=C(C)C(F)(CO)C(C)C>>C=CC.CC(C)=C(F)CO  1.11 ± 0.03  2.83 ± 0.03
CCCC/N=C(\C)N>>C=CC.C=NC(C)N  1.53 ± 0.02  2.87 ± 0.02
CCC(C)(C)OC(C)C>>C=CC.CCC(C)(C)O  0.70 ± 0.02  2.94 ± 0.02
CC(C)[C@@H]1C(=O)NC(=O)[C@H]1CF>>C=CC.O=C1NC(O)=CC1CF  2.21 ± 0.04  3.06 ± 0.04
CC(=S)C(=O)SC(C)C>>C=CC.CC(=S)C(=O)S  1.16 ± 0.03  3.14 ± 0.03
CCCC(Cl)(C#N)NC>>C=CC.CNC(Cl)=C=N  2.55 ± 0.03  3.22 ± 0.03
CCCS[C@@H](N=C=O)[C@@H](C)O>>C=CC.C[C@@H](O)[C@@H](S)N=C=O  1.04 ± 0.03  3.25 ± 0.03
CC(C)C#CCF>>C#CCF.C=CC  1.26 ± 0.02  4.62 ± 0.02